Lowest calculated barriers found (gas phase, no zero-point energy; products apart; closed-shell steps only; machine-learned potential)

reaction, reaction energy, barrier (kcal/mol)
CO[C@@H](C[Si@@H](C)S)[C@@H]1CO1>>CO[C@H]1C[Si@@](C)(S)O[C@H]1C  -63 ± 1  58 ± 1
CO[C@@H](C[Si@@H](C)S)[C@@H]1CO1>>CO.C[Si@@H](S)/C=C/[C@@H]1CO1  18 ± 1  64 ± 1
CO[C@@H](C[Si@@H](C)S)[C@@H]1CO1>>CO[C@H](CC=O)C[Si@@H](C)S  -19 ± 1  64 ± 2
CO[C@@H](C[Si@@H](C)S)[C@@H]1CO1>>CO/C(=C/CO)C[SiH](C)S  -14 ± 1  68 ± 1
CO[C@@H](C[Si@@H](C)S)[C@@H]1CO1>>CO.C[SiH](S)C/C=C1\CO1  27 ± 1  83 ± 1
C#CC(C)(C)C(O)NCON>>C#CC(C)(C)C=O.NCON  15 ± 1  45 ± 1
C#CC(C)(C)C(O)NCON>>C#CC(C)(C)/C=N/CON.O  17 ± 1  61 ± 1
C#CC(C)(C)C(O)NCON>>C#CC(C)C.NOCNC=O  3 ± 1  76 ± 1